Computed reactions, easiest found (gas phase, electronic energies; products apart; closed-shell steps only)

product, barrier, reaction energy (kcal/mol)

From CCC(C)(N)N(C)CCS
C=CS.CCC(C)(N)NC	61 ± 1	16 ± 1
C=C(N)CC.CNCCS	63 ± 1	14 ± 1
C=S.CCC(C)(N)N(C)C	77 ± 1	27 ± 1
C.CCC(=N)N(C)CCS	79 ± 1	2 ± 1  (loss of methane)
C=CN(C)C(C)(N)CC.S	79 ± 1	13 ± 1  (loss of hydrogen sulfide)

From CON(S)[C@@]1(C)O[C@H](O)S1
CON(S)C(C)=O.OC=S	23 ± 1	-7 ± 1  (retro-[2+2] cycloaddition)
CON(S)C(C)=S.O=CO	26 ± 1	-9 ± 1  (retro-[2+2] cycloaddition)
CO.C[C@]1(N=S)O[C@H](O)S1	36 ± 1	-4 ± 2  (loss of methanol)
CON(S)C(C)(O)SC=O	47 ± 1	-11 ± 1
CO[C@@]1(C)O[C@H](O)SN1S	50 ± 2	-35 ± 1